Isomers by computed energy, kcal/mol (gas phase, no zero-point energy; best shapes found)

ClC12CC3C[BH-]1[S+]32 < C=CCC1(Cl)BS1 < C=C(Cl)[BH-]1CC=[S+]1
0.0, 1.5 ± 0.5, 11.8 ± 0.5

C=CC1=CN=CC1=C < C=C1CC=CC2=NC12 < C=C1C=N[C]C=CC1 < C=C=CN=C=CC=C < C=C=C=N[C]/C=C\C
0.0, 33.1 ± 0.6, 42.7 ± 0.6, 44.1 ± 0.6, 68.6 ± 0.6

F/C=C1/[C]NC=C1 < FC1=C2C=NCC12 < FC1=CCNC#C1 < F[C]C1=CCN[C]1 < FC1=C2[C]NCC12
0.0, 29.5 ± 0.5, 37.0 ± 0.6, 60.0 ± 0.5, 60.2 ± 0.5

CN[C@@]1(Cl)OCC[C@@H]1C < C/N=C(\Cl)C(C)CCO < CN/C(Cl)=C(\C)CCO
0.0, 9.3 ± 0.6, 18.8 ± 0.6

C=C1SCNC(C)C1=S < C=CC(=S)C(C)NC=S < C=C=C1SSCNC1C < C=CC(=S=S)C(C)N=C < C=CNCSSC#CC < C=C=C(SS)C(C)N=C < C#CC(=S)C(C)NCS < C=C=[C-][SH+]SC/N=C/C
0.0, 0.4 ± 0.6, 10.5 ± 0.6, 15.8 ± 0.6, 27.0 ± 0.7, 27.3 ± 0.6, 35.9 ± 0.6, 76.2 ± 0.7

O=C1SCCC/C1=C\O < O=C/C(O)=C1\CCCS1 < O=C1[C@@H](O)[C@]12CCCS2 < [O-]/C(=C/O)C1=[S+]CCC1
0.0, 7.2 ± 0.6, 40.3 ± 0.6, 42.6 ± 2.1